Computed reactions and their energies (gas phase, no zero-point energy; relative to separate molecules; products apart, ions in contact; ±3 kJ/mol)

reactant: CC(O)(CO)[OH:1].C[C-]1[S+]2OC12[C:2](C)=[NH:3]
product: C[C-]1[S+]2OC12[C@@:2](C)([O:1][C@](C)(O)CO)[NH2:3]
bonds: broken O1–H4; formed O1–C2, H4–N3
reaction energy: -32 kJ/mol

reactant: CC(=N)[C:2]12O[S+:3]1[C-:4]2C.CC(O)(O)C[OH:1]
product: CC(=N)[C@H:2]1O[S:3][C@:4]1(C)[O:1]CC(C)(O)O
bonds: broken O1–H5, C2–S3; formed O1–C4, H5–C2
reaction energy: -32 kJ/mol

---

reactant: CC[CH2:4][N:3](O)[CH2:2]C(C=O)=[CH2:1]
product: CC/[CH:4]=[N:3]/O.O=CC([CH3:1])=[CH2:2]
bonds: broken C2–N3, C4–H5; formed C1–H5
reaction energy: +14 kJ/mol

reactant: C=C(C=O)C[N:1]([OH:2])[CH2:3]CC
product: C=C(C=O)C/[N:1]=[CH:3]/CC.[OH2:2]
bonds: broken N1–O2, C3–H4; formed O2–H4
reaction energy: -108 kJ/mol

reactant: C=C(C=O)[CH2:1][N:2](CCC)[OH:3]
product: C=C(C=O)/[CH:1]=[NH+:2]/CCC.[OH-:3]
bonds: broken C1–H4, N2–O3; formed N2–H4
reaction energy: +96 kJ/mol

---

reactant: N[CH2:2]C(C(=O)O)[BH2:1]
product: [NH2+]=[CH:2]C(C(=O)O)[BH3-:1]
bonds: broken C2–H3; formed B1–H3
reaction energy: +22 kJ/mol

reactant: B[CH:1](C[NH2:2])C(=O)O
product: B/[C:1](C[NH3+:2])=C(/[O-])O
bonds: broken C1–H3; formed N2–H3
reaction energy: +17 kJ/mol

reactant: B[CH:1](CN)C(O)=[O:2]
product: B[C:1](CN)=C(O)[OH:2]
bonds: broken C1–H3; formed O2–H3
reaction energy: +15 kJ/mol